Easiest calculated reactions found for NCc1ccncc1, by partner (electronic energies, gas phase; relative to separate molecules; machine-learned potential)

| partner | products | barrier (kcal/mol) | reaction energy (kcal/mol) |
|---|---|---|---|
| ozone | NC(OOO)c1ccncc1 | 12.1 ± 2.1 | -52.3 ± 0.8 |
| phosphaethene | NCC1=C[C@@H]2CP[C@H]1C=N2 | 15.1 ± 0.8 | -15.4 ± 0.7 |
| diazomethane | NCC1=CC=N[C@@H]2CN=N[C@H]12 | 22.6 ± 0.8 | -8.4 ± 0.8 |
| methyl vinyl ether | CO[C@@H]1C[C@H]2C=C(CN)[C@@H]1C=N2 | 33.0 ± 0.8 | -4.0 ± 0.8 |
| N,N-dimethylvinylamine | CN(C)[C@@H]1C[C@H]2C=N[C@@H]1C=C2CN | 34.0 ± 0.9 | -0.2 ± 0.9 |
| hydrogen cyanide | NCC1=C[C@H]2N=C[C@@H]1C=N2 | 39.7 ± 0.7 | 14.3 ± 0.7 |
| phosphine | NCC1=CC(P)NC=C1 | 41.2 ± 0.7 | 8.7 ± 0.6 |
| silane | NCC1=CCN=CC1[SiH3] | 42.5 ± 0.7 | 2.0 ± 0.7 |
| pyridine | N/C=C1\C=CN=C[C@@H]1[C@H]1C=CC=CN1 | 44.3 ± 1.0 | 28.5 ± 1.0 |
| formonitrile oxide | NC(/C=N\O)c1ccncc1 | 49.9 ± 2.1 | -34.3 ± 0.8 |